Calculated reactions, lowest barriers found (electronic energies, gas phase; reactants and products apart; from a machine-learned potential)

reaction, barrier, reaction energy (kcal/mol)
[N-]=[N+]=NC(=O)CCN>>NCCc1nnno1  19.9 ± 0.6  14.0 ± 0.6
[N-]=[N+]=NC(=O)CCN>>N#N.NCCN=C=O  28.9 ± 0.6  -52.6 ± 0.6
[N-]=[N+]=NC(=O)CCN>>N#N.[O-]C1=N[NH2+]CC1  34.2 ± 0.6  -15.1 ± 0.6
[N-]=[N+]=NC(=O)CCN>>O=C1CCN1.[N-]=[N+]=N  48.9 ± 0.6  20.4 ± 0.6
[N-]=[N+]=NC(=O)CCN>>[N-]=[N+]=N/C(O)=C/CN  49.7 ± 0.6  15.2 ± 0.6
[N-]=[N+]=NC(=O)CCN>>NCC=C=O.[N-]=[N+]=N  62.8 ± 0.6  36.5 ± 0.6
Sc1cnn[nH]1>>Sc1cn[nH]n1  49.3 ± 0.4  -3.7 ± 0.4
Sc1cnn[nH]1>>SC1C=NN=N1  58.4 ± 0.4  25.3 ± 0.4
Sc1cnn[nH]1>>S=C1CN=NN1  58.4 ± 0.4  8.8 ± 0.4
C=C/C=C/CC(=C)C>>C=C(C)CC1C=CC1  46.5 ± 0.3  12.1 ± 0.3
C=C/C=C/CC(=C)C>>C=CC1C=C(C)CC1  108.7 ± 0.6  -13.9 ± 0.3
CC(N)C12[CH-][S+]1O2.NC1=CC1(O)O>>CC(N)/C(O)=C/S/C(N)=C\C(=O)O  8.4 ± 0.9  -106.5 ± 0.9